Easiest reactions found, calculated (electronic energies, gas phase; reactants and products apart; closed-shell steps only; machine-learned potential)

CC/C(C)=C(/C)S[SiH2]O
→ CC/C(C)=C(/C)[SH+][SiH2][O-]: Ea = 209 ± 3 kJ/mol   reaction energy +177 ± 3 kJ/mol  ([1,3] hydrogen shift)
→ C/C=C(\C)C(C)=S.O[SiH3]: Ea = 255 ± 3 kJ/mol   reaction energy +175 ± 3 kJ/mol
→ CC[C@]1(C)O[SiH2]S[C@@H]1C: Ea = 260 ± 3 kJ/mol   reaction energy -35 ± 3 kJ/mol
→ C/C=C(/C)C(C)=S.O[SiH3]: Ea = 274 ± 3 kJ/mol   reaction energy +191 ± 3 kJ/mol
→ C/C=C(\C)CC.O[SiH]=S: Ea = 286 ± 3 kJ/mol   reaction energy +46 ± 3 kJ/mol
→ C=C=C(C)CC.O[SiH2]S: Ea = 309 ± 3 kJ/mol   reaction energy +140 ± 3 kJ/mol
→ C=C(CC)C(C)=S.O[SiH3]: Ea = 343 ± 3 kJ/mol   reaction energy +185 ± 3 kJ/mol

---

CNO/C(=C\Cl)B(C)C(C)O
→ CNOC1=CC(C)[OH+][B-]1(C)Cl: Ea = 329 ± 3 kJ/mol   reaction energy -182 ± 3 kJ/mol

---

CC1CC(=O)OS1
→ C=CCC(=O)OS: Ea = 294 ± 2 kJ/mol   reaction energy +85 ± 2 kJ/mol
→ CC=S.O=C1CO1: Ea = 318 ± 3 kJ/mol   reaction energy +205 ± 2 kJ/mol
→ CC1C=C(O)OS1: Ea = 321 ± 2 kJ/mol   reaction energy +94 ± 2 kJ/mol  ([1,3] hydrogen shift)
→ CC(=S)CC(=O)O: Ea = 335 ± 9 kJ/mol   reaction energy -35 ± 2 kJ/mol
→ O=C1CCCSO1: Ea = 388 ± 2 kJ/mol   reaction energy +13 ± 2 kJ/mol

---

C=C(C)C(C)(P)CO
→ C=O.CC(C)=C(C)P: Ea = 177 ± 2 kJ/mol   reaction energy +78 ± 2 kJ/mol  (loss of formaldehyde)
→ CC1(C)PC1(C)CO: Ea = 236 ± 2 kJ/mol   reaction energy -17 ± 2 kJ/mol
→ CC1(P)COC1(C)C: Ea = 279 ± 2 kJ/mol   reaction energy +21 ± 2 kJ/mol
→ C[C@H]1COC[C@@]1(C)P: Ea = 324 ± 2 kJ/mol   reaction energy -28 ± 2 kJ/mol
→ C=C(C)C(C)=P.CO: Ea = 355 ± 2 kJ/mol   reaction energy +83 ± 2 kJ/mol  (loss of methanol)
→ C=C(C)C(C)P.C=O: Ea = 380 ± 2 kJ/mol   reaction energy +82 ± 2 kJ/mol  (loss of formaldehyde)

---

C=C1N[C@H](OC)[C@@H](C)C1=C
→ C=C1N=CC(C)C1=C.CO: Ea = 235 ± 3 kJ/mol   reaction energy +65 ± 3 kJ/mol  (loss of methanol)
→ C=C1[C@H](C)[C@@H]2N[C@@]1(C)CO2: Ea = 311 ± 9 kJ/mol   reaction energy -41 ± 3 kJ/mol

---

CC(C)=COCN(C)N
→ C=[N+](C)[NH-].CC(C)=CO: Ea = 196 ± 3 kJ/mol   reaction energy +116 ± 3 kJ/mol
→ C=C(C)C=O.CN(C)N: Ea = 239 ± 9 kJ/mol   reaction energy +36 ± 3 kJ/mol
→ C=NCOC=C(C)C.N: Ea = 313 ± 3 kJ/mol   reaction energy -27 ± 3 kJ/mol  (loss of ammonia)
→ CN1COCC(C)(C)N1: Ea = 321 ± 9 kJ/mol   reaction energy -57 ± 3 kJ/mol
→ CC(C)C1NN(C)CO1: Ea = 345 ± 3 kJ/mol   reaction energy -63 ± 3 kJ/mol
→ CC(C)C1CN(N)CO1: Ea = 390 ± 3 kJ/mol   reaction energy -61 ± 3 kJ/mol

---

C[C@H]1NO[C@@H]1S.FC1CC(=S)O1
→ C[C@H]1NO[C@@H]1S[C@@]1(S)C[C@@H](F)O1: Ea = 137 ± 4 kJ/mol   reaction energy -41 ± 4 kJ/mol  (addition)

---

C#COC/C(C)=C1\CON1
→ C=C(C)C1(C=C=O)CON1: Ea = 70 ± 3 kJ/mol   reaction energy -165 ± 3 kJ/mol  ([3,3] sigmatropic shift)